Easiest reactions found, calculated (gas phase, electronic energies; products apart, ions in contact; ±0.6 kcal/mol)

**CO[C@@H](C=N)C[C@@H](N)F**
1. COC(C=N)CC=N.F; Ea = 41.4 kcal/mol, ΔE 17.6 kcal/mol
2. COC(C=N)/C=C/N.F; Ea = 48.4 kcal/mol, ΔE 18.8 kcal/mol
3. C=O.N/C=C/CC(N)F; Ea = 54.5 kcal/mol, ΔE 11.8 kcal/mol
4. CO/C(=C/N)CC(N)F; Ea = 76.3 kcal/mol, ΔE 2.1 kcal/mol
5. COC(C=N)/C=C/F.N; Ea = 77.0 kcal/mol, ΔE 27.5 kcal/mol
6. CO.N=C=CCC(N)F; Ea = 82.4 kcal/mol, ΔE 22.8 kcal/mol
7. COC(C)C=N.N=CF; Ea = 108.4 kcal/mol, ΔE 20.4 kcal/mol

---

**C/N=C1/OC(Cl)=C(C)NS1**
1. CC(=N)C(=O)Cl.CN=C=S; Ea = 28.6 kcal/mol, ΔE -21.1 kcal/mol

---

**[O-]CCCC(Cl)C(F)F**
1. OCCC[C-](Cl)C(F)F; Ea = 5.7 kcal/mol, ΔE 1.9 kcal/mol
2. FC(F)C1CCCO1.[Cl-]; Ea = 8.0 kcal/mol, ΔE -45.1 kcal/mol
3. OCC/C=C/C(F)F.[Cl-]; Ea = 16.7 kcal/mol, ΔE -42.9 kcal/mol
4. OCC/C=C\C(F)F.[Cl-]; Ea = 19.1 kcal/mol, ΔE -40.5 kcal/mol
5. C=O.FC(F)C1CC1.[Cl-]; Ea = 29.4 kcal/mol, ΔE -12.2 kcal/mol
6. OC[CH-]CC(Cl)C(F)F; Ea = 41.4 kcal/mol, ΔE 17.9 kcal/mol

---

**CC(C)=C(C)C(=O)S**
1. CC(C)=C(C)C(O)=S; Ea = 29.3 kcal/mol, ΔE 2.4 kcal/mol
2. C=C(C)/C(C)=C(\O)S; Ea = 34.3 kcal/mol, ΔE 15.4 kcal/mol
3. CC1=C(S)OC1(C)C; Ea = 49.8 kcal/mol, ΔE 24.7 kcal/mol
4. CC(C)C1(C)SC1=O; Ea = 50.3 kcal/mol, ΔE 4.9 kcal/mol
5. C=C(C)C(C)=C=O.S; Ea = 56.4 kcal/mol, ΔE 27.7 kcal/mol